Isomers by computed energy, kcal/mol (gas phase, electronic energies; best shapes found; machine-learned potential, ±0.7 kcal/mol)

CCOP1CSCC1=C=O  0.0
C=C1SCP(OCC)C1=O  2.8
C#CC(=O)P(CS)OCC  39.7